Calculated reaction energies (electronic energies, gas phase; products apart; closed-shell steps only; ±3 kJ/mol)

CC(C)(C[O:1][CH2:2][NH2:3])N(O)C[SiH3] → CC(C)(C[OH:1])N(O)C[SiH3].[CH2:2]=[NH:3] (fragmentation): broken O1-C2, N3-H4; formed O1-H4; ΔE 82 kJ/mol

CC(C)(COCN)[N:1]([OH:2])[CH2:3][SiH3] → CC(C)(COCN)/[N:1]=[CH:3]/[SiH3].[OH2:2] (loss of water): broken N1-O2, C3-H4; formed O2-H4; ΔE -90 kJ/mol

CC(C)(N(O)C[SiH3])[CH2:1][O:2][CH2:3]N → CC(C)(N(O)C[SiH3])[CH:1]=[O:2].N[CH3:3] (loss of methylamine): broken C1-H4, O2-C3; formed C3-H4; ΔE 40 kJ/mol

C[C:1](C)(COCN)[N:2](O)[CH2:3][SiH3:4] → C[C:1](C)(COCN)[CH2:3][N:2](O)[SiH3:4] (rearrangement): broken C1-N2, C3-Si4; formed C1-C3, N2-Si4; ΔE -56 kJ/mol

C[C@H]1[C@@H]2C(=[O:4])[S:3][C@@H:2]([CH3:1])[C@H]12 → C[C@H]1[C@H](C(=[S:3])[OH:4])[C@@H]1[CH:2]=[CH2:1] (rearrangement): broken C1-H5, C2-S3; formed O4-H5; ΔE 98 kJ/mol

C[C@@H]1SC(=[O:1])[C@@H:2]2[C@H]1[C@H]2C → C[C@@H]1SC([OH:1])=[C:2]2[C@H]1[C@H]2C ([1,3] hydrogen shift): broken C2-H3; formed O1-H3; ΔE 214 kJ/mol

C[C@@H]1[C@@H]2[C@H]1[C:3](=O)[S:2][C@H:1]2C → C[C@@H]1[C@@H]([C:1](C)=[S:2])[C@H]1[CH:3]=O (rearrangement): broken C1-H4, S2-C3; formed C3-H4; ΔE 109 kJ/mol

C[C@@H]1SC(=O)[C@@H:1]2[C@H]1[C@H:2]2[CH3:3] → C[C@@H]1SC(=O)[CH2:1][C@H]1[CH:2]=[CH2:3] (rearrangement): broken C1-C2, C3-H4; formed C1-H4; ΔE -12 kJ/mol

C[C@@H]1SC(=O)[C@H]2[C@H:1]([CH3:2])[C@H:3]21 → C[C@@H]1SC(=O)[C@@H]([CH:1]=[CH2:2])[CH2:3]1 (rearrangement): broken C1-C3, C2-H4; formed C3-H4; ΔE -5 kJ/mol

C[C@@H]1SC(=[O:1])[C@@H:2]2[C@H]1[C@H:3]2[CH3:4] → C[C@@H]1SC([OH:1])=[CH:2][C@H]1[CH:3]=[CH2:4] (rearrangement): broken C2-C3, C4-H5; formed O1-H5; ΔE 74 kJ/mol